Addition, calculated barrier and reaction energy (gas phase, no zero-point energy; relative to the pair in contact; closed-shell steps only)

(barrier, reaction energy; kJ/mol)
C#CC/C=C/C(=O)OC.[OH-] → [CH-]=C(O)C/C=C/C(=O)OC: 63 ± 2, -25 ± 2
COC(=O)/C=C/Oc1ccccc1.[F-] → CO/C([O-])=C\C(F)Oc1ccccc1: 35 ± 4, +1 ± 4
COC(=O)/C=C\Oc1ccccc1.O=[N+]=O → COC(=O)/C=C\[O+]=C1/C=CC=CC1[N+](=O)[O-]: 22 ± 5, -27 ± 5
C=CC(=O)OC.O=P([O-])(O)O → COC(=O)C(C)OP(=O)([O-])O: 144 ± 3, -32 ± 3
CC/C=C/C(=O)OC.[Cl-] → CO/C([O-])=C/CC(C)Cl: 269 ± 3, +105 ± 3
COC(=O)/C=C/CO.C[S-] → CO/C([O-])=C/C(CO)SC: 20 ± 3, -10 ± 3
CC/C=C/C(=O)OC.[C-]#N → CC[CH-]C(C#N)C(=O)OC: 136 ± 3, +111 ± 3